Isomers, calculated energies in kJ/mol (gas phase, electronic energies; best shapes found; ±3 kJ/mol)

C/N=N/C(=O)C(=O)CBr  0
C=NNC(=O)C1(Br)CO1  33
C/N=N/C(=O)C1(Br)CO1  100